Calculated reactions and barriers (gas phase, electronic energies; reactants and products apart; closed-shell steps only; machine-learned potential)

C[CH:2]([CH3:1])[C:3](C)(C)C=[NH:4] → C[C:3](C)=C[NH2:4].C[CH:2]=[CH2:1] (loss of propene): broken C1–H5, C2–C3; formed N4–H5; Ea = 54.4 ± 0.6 kcal/mol; ΔE = 24.9 ± 0.6 kcal/mol

CC(C(C)(C)[CH:2]=[NH:3])[CH3:1] → C[C@@H]1C(C)(C)[C@H:2]([NH2:3])[CH2:1]1 (rearrangement): broken C1–H4; formed C1–C2, N3–H4; Ea = 93.6 ± 0.6 kcal/mol; ΔE = 5.3 ± 0.6 kcal/mol

CC(C)[C:1](C)(C)[CH:2]=[NH:3] → CC(C)[CH:1](C)C.[CH:2]#[N:3] (loss of hydrogen cyanide): broken C1–C2, N3–H4; formed C1–H4; Ea = 100.3 ± 2.1 kcal/mol; ΔE = 9.6 ± 0.6 kcal/mol

C#COC[C:2]#[CH:1].ON1SC1[SH:3] → C#COC/[CH:2]=[CH:1]/[S:3]C1SN1O (addition): broken S3–H4; formed C1–S3, C2–H4; Ea = 52.1 ± 0.8 kcal/mol; ΔE = -38.0 ± 0.8 kcal/mol

CNCC[N:2]=N.OC(Br)N=[S:1] → CNCC[N:2]([NH-])/[S+:1]=N\C(O)Br (addition): formed S1–N2; Ea = -2.4 ± 0.8 kcal/mol; ΔE = -13.4 ± 0.8 kcal/mol

CNCCN=[NH:2].OC(Br)N=[S:1] → CNCC[N-][NH:2]/[S+:1]=N\C(O)Br (addition): formed S1–N2; Ea = 1.0 ± 0.8 kcal/mol; ΔE = -10.1 ± 0.8 kcal/mol

Br[Si@@H]1C[NH:4][O:3][C@H:2]1C#[CH:1] → Br[SiH](C[N:4]=[O:3])[CH:2]=C=[CH2:1] (rearrangement): broken C2–O3, N4–H5; formed C1–H5; Ea = 34.5 ± 0.6 kcal/mol; ΔE = -2.7 ± 0.6 kcal/mol

C#C[C@H]1[Si@H](Br)[CH2:3][NH:2][O:1]1 → C#C[C@@H]([Si@H](Br)[CH:3]=[NH:2])[OH:1] (rearrangement): broken O1–N2, C3–H4; formed O1–H4; Ea = 67.4 ± 0.6 kcal/mol; ΔE = -27.6 ± 0.6 kcal/mol